Calculated reactions, lowest barriers found (gas phase, electronic energies; products apart; closed-shell steps only; ±3 kJ/mol)

From CO/C(CS)=N/CN
  COC1(NCN)CS1   energy change 47 kJ/mol; barrier 201 kJ/mol
  CN(CN)C(=O)CS   energy change -76 kJ/mol; barrier 239 kJ/mol  ([1,3] shift of a group)
  C=C(/N=C/N)OC.S   energy change 51 kJ/mol; barrier 259 kJ/mol  (loss of hydrogen sulfide)
  C=NC(N)(CS)OC   energy change 26 kJ/mol; barrier 260 kJ/mol  ([1,3] shift of a group)
  CO.NCN=C=CS   energy change 149 kJ/mol; barrier 324 kJ/mol  (loss of methanol)

---

From CO/C(CC(=O)O)=N/CSC
  C=C(NCSC)OC.O=C=O   energy change 12 kJ/mol; barrier 156 kJ/mol  (loss of carbon dioxide)
  C=NC(CC(=O)O)OC.C=S   energy change 151 kJ/mol; barrier 224 kJ/mol
  CO/C(C)=N/CSC.O=C=O   energy change -37 kJ/mol; barrier 313 kJ/mol  (loss of carbon dioxide)

---

From CO/C(C)=N/C[N+](=O)[O-]
  C=NC(C)(OC)ON=O   energy change 50 kJ/mol; barrier 142 kJ/mol  ([2,3] sigmatropic shift)
  C=NC(=C)OC.O=NO   energy change 118 kJ/mol; barrier 223 kJ/mol
  CO/C(C)=N/CON=O   energy change 4 kJ/mol; barrier 224 kJ/mol  ([1,2] shift of a group)
  CO/C(C)=N/C=[N+](\[O-])O   energy change 36 kJ/mol; barrier 262 kJ/mol  ([1,3] hydrogen shift)

---

From CO/C(CO)=N/CCC#N
  C=CC#N.COC(=N)CO   energy change 74 kJ/mol; barrier 262 kJ/mol
  COC/C(O)=N\CCC#N   energy change 2 kJ/mol; barrier 340 kJ/mol
  CO/C(CO)=N/CC=C=N   energy change 120 kJ/mol; barrier 398 kJ/mol